Calculated start, saddle point and product (gas phase, electronic energies; ±0.6 kcal/mol)

N#CON1COC=C1[SiH3] → N=C=O.[SiH3]c1cocn1 (loss of isocyanic acid)

15
reactant, positions in Å
N 1.824 1.745 -2.878
C 1.536 1.357 -1.820
O 1.221 0.972 -0.631
N -0.150 0.214 -0.715
C -1.165 1.239 -0.551
O -1.395 1.412 0.856
C -0.893 0.287 1.399
C -0.189 -0.481 0.545
Si 0.706 -2.078 0.838
H -0.877 2.180 -1.006
H -2.081 0.841 -0.988
H -1.113 0.127 2.442
H 2.137 -1.918 0.536
H 0.512 -2.409 2.262
H 0.138 -3.139 -0.011

15
transition state, 0.9 kcal/mol above the reactant
N 1.481 2.418 -2.518
C 1.497 1.642 -1.642
O 1.428 0.830 -0.675
N -0.157 0.026 -0.767
C -1.083 1.120 -0.691
O -1.368 1.365 0.702
C -0.894 0.285 1.317
C -0.205 -0.561 0.502
Si 0.678 -2.146 0.912
H -0.720 2.025 -1.176
H -2.012 0.779 -1.154
H -1.113 0.203 2.370
H 2.094 -2.035 0.536
H 0.536 -2.336 2.368
H 0.048 -3.267 0.194

15
product, -70.9 kcal/mol relative to the reactant
N 1.167 2.592 -0.588
C 1.898 1.632 -0.443
O 2.709 0.802 -0.362
N -0.843 -0.565 -1.194
C -1.517 0.528 -1.243
O -1.669 1.161 -0.052
C -1.012 0.348 0.832
C -0.495 -0.710 0.164
Si 0.501 -2.145 0.798
H 0.198 2.582 -0.322
H -1.966 0.998 -2.099
H -1.012 0.660 1.860
H 1.828 -2.157 0.165
H 0.632 -1.975 2.258
H -0.207 -3.402 0.503

Changing bonds at start, saddle and product (Å; atoms numbered as listed): O3-N4 1.57, 1.78, 3.90; C5-H10 1.08, 1.09, 2.83; N1-H10 3.31, 2.61, 1.01


S=C1CC=N/C(=N\S)S1 → S=C1CC=[NH+]/C(=N\[S-])S1 ([1,4] hydrogen shift)

13
reactant, positions in Å
S -0.793 2.500 -2.418
C -0.297 1.383 -1.345
C -0.722 1.390 0.103
C -0.962 0.021 0.670
N -0.233 -1.006 0.462
C 0.865 -0.903 -0.392
N 1.904 -1.641 -0.319
S 2.093 -2.822 0.850
S 0.812 0.148 -1.825
H -1.605 2.016 0.205
H 0.085 1.856 0.678
H -1.814 -0.110 1.329
H 0.928 -2.706 1.515

13
transition state, 23.4 kcal/mol above the reactant
S -0.911 2.408 -2.344
C -0.306 1.320 -1.298
C -0.716 1.302 0.164
C -0.826 -0.061 0.759
N 0.020 -0.984 0.479
C 1.041 -0.893 -0.455
N 1.989 -1.774 -0.398
S 1.927 -2.831 0.901
S 0.882 0.185 -1.831
H -1.646 1.851 0.270
H 0.055 1.845 0.724
H -1.605 -0.292 1.475
H 0.358 -1.948 1.066

13
product, +21.9 kcal/mol relative to the reactant
S -0.919 2.368 -2.361
C -0.307 1.305 -1.293
C -0.703 1.309 0.174
C -0.860 -0.050 0.754
N 0.039 -0.964 0.515
C 1.054 -0.901 -0.404
N 2.011 -1.792 -0.408
S 2.097 -2.880 0.822
S 0.895 0.168 -1.789
H -1.614 1.888 0.288
H 0.097 1.824 0.720
H -1.667 -0.305 1.423
H 0.140 -1.844 1.072

Bond lengths, start to saddle to product (Å; atoms in order): S8-H13 1.35, 1.81, 2.23; N5-H13 2.31, 1.18, 1.05